Calculated reaction energies (gas phase, no zero-point energy; reactants and products apart; ±0.6 kcal/mol)

{"reactant": "C=[N+](C)[O-].CP(C)c1ccc[nH]1", "reactions_kcal_mol": [{"product": "CN1CP(C)(C)(c2ccc[nH]2)O1", "reaction_energy": -14, "type": "[3+1] cycloaddition"}]}

{"reactant": "C=C1CC(=C=N)C1=C", "reactions_kcal_mol": [{"product": "C=C1CC(C#N)=C1C", "reaction_energy": -30, "type": "[1,5] hydrogen shift"}, {"product": "C=C1CC2=C1CN[C]2", "reaction_energy": 26, "type": "ring closure (ring of 5)"}, {"product": "C=C1CC2=C1CC2=N", "reaction_energy": 27, "type": "ring closure (ring of 4)"}, {"product": "C#CC(=C)CC=C=N", "reaction_energy": 8}]}

{"reactant": "C=C[C@@](C)(CCl)[C@H](O)OC", "reactions_kcal_mol": [{"product": "C=CC(C)(C=O)CCl.CO", "reaction_energy": 14, "type": "loss of methanol"}]}